Calculated relative energies of isomers, kJ/mol (electronic energies, gas phase; best shapes found)

isomer,energy
C=C(C)NC1(Br)COC(=O)N1,0
C=C(C)C1(Br)COC(=O)NN1,122 ± 3
C=C(C)C(Br)(CO)NN=C=O,184 ± 3

isomer,energy
C/C(C=O)=C\O,0
CC(C=O)C=O,8 ± 1
CC1=COC1O,112 ± 1